Calculated reactions (gas phase, electronic energies; products apart)

C=C1[C@H](Cl)[C@:2](CCl)([N:3]=O)[SiH2:1]1>>C=C1C(Cl)[C:2](CCl)=[N+:3]([O-])[SiH2:1]1
broken Si1-C2; formed Si1-N3
activation energy 0.31 ± 0.03 eV; reaction energy -1.45 ± 0.03 eV

C=C1[C@H](Cl)[C@@:2](N=O)([CH2:3][Cl:4])[SiH2:1]1>>C=C(C(Cl)[C:2](N=O)=[CH2:3])[SiH2:1][Cl:4]
broken Si1-C2, C3-Cl4; formed Si1-Cl4
activation energy 1.17 ± 0.03 eV; reaction energy -1.44 ± 0.03 eV

C=C1[SiH2][C@@:1]([CH2:2]Cl)([N:3]=O)[C@H]1Cl>>C=C1[SiH2]/[C:1](=[CH:2]/Cl)C1Cl.O=[NH:3]
broken C1-N3, C2-H4; formed N3-H4
activation energy 2.17 ± 0.03 eV; reaction energy +1.24 ± 0.03 eV

C=C1[C@H](Cl)[C@@:2](N=O)([CH2:3]Cl)[SiH2:1]1>>C=C(C(Cl)/[C:2](N=O)=[CH:3]\Cl)[SiH3:1]
broken Si1-C2, C3-H4; formed Si1-H4
activation energy 2.43 ± 0.03 eV; reaction energy +0.26 ± 0.03 eV

CC(=C(P)C(C)=[O:1])[CH3:2]>>CC(/C(P)=C(/C)[OH:1])=[CH2:2]
broken C2-H3; formed O1-H3
activation energy 1.35 ± 0.02 eV; reaction energy +0.26 ± 0.02 eV

CC(C([PH2:2])=[C:3](C)C)=[O:1]>>C/C(=C1/[PH:2][C:3]1(C)C)[OH:1]
broken P2-H4; formed O1-H4, P2-C3
activation energy 1.74 ± 0.09 eV; reaction energy +0.50 ± 0.02 eV

CC(C)=C(P)C([CH3:1])=[O:2]>>CC(C)=C(P)C(=[CH2:1])[OH:2]
broken C1-H3; formed O2-H3
activation energy 2.96 ± 0.02 eV; reaction energy +0.49 ± 0.02 eV

O=[C:1]1C(Cl)C[CH:3]=C(Br)[O:2]1>>O=[C:1]1[C@@H](Cl)C[C@@H:3]1C(Br)=[O:2]
broken C1-O2; formed C1-C3
activation energy 1.95 ± 0.03 eV; reaction energy +0.29 ± 0.03 eV

O=C1OC(Br)=C[CH2:1][CH:2]1[Cl:3]>>O=c1oc(Br)c[cH:1][cH:2]1.[ClH:3]
broken C1-H4, C2-Cl3; formed Cl3-H4
activation energy 2.56 ± 0.03 eV; reaction energy +0.10 ± 0.03 eV

O=[C:1]1[O:2]C(Br)=C[CH2:3][CH:4]1Cl>>BrC(C=[CH2:3])=[O:2].O=[C:1]=[CH:4]Cl
broken C1-O2, C3-C4
activation energy 2.70 ± 0.03 eV; reaction energy +1.66 ± 0.03 eV

O=[C:1]1[O:2]C(Br)=[CH:3]C[CH:4]1Cl>>O=[C:1]=[C:4](Cl)C[CH2:3]C(Br)=[O:2]
broken C1-O2, C4-H5; formed C3-H5
activation energy 2.82 ± 0.03 eV; reaction energy +0.49 ± 0.03 eV

O=[C:1]1C(Cl)[CH2:3]C=C(Br)[O:2]1>>O=[CH:1]C(Cl)/[CH:3]=C\C(Br)=[O:2]
broken C1-O2, C3-H4; formed C1-H4
activation energy 3.09 ± 0.03 eV; reaction energy +0.41 ± 0.03 eV

C[C@H:1]1CC=CC2=[S+]C=[CH:3][C@H:2]21>>C[C@H:1]1CC=CC2=[CH:2][C@H:3]1C=[S+]2
broken C1-C2; formed C1-C3
activation energy 2.35 ± 0.03 eV; reaction energy +2.05 ± 0.03 eV